Loss of hydrogen chloride, calculated barrier (electronic energies, gas phase; closed-shell steps only; from a machine-learned potential)

barrier in kJ/mol
Cl[C@@H]1N[C@@H]2C=CO[C@@H]2N1>>C1=C[C@H]2NC=N[C@H]2O1.Cl  44 ± 3
NC(=O)C(=C=C=S)C(P)Cl>>Cl.NC(=O)C(=C=C=S)C=P  212 ± 9
CSCS(=O)(=O)Cl>>CSC=S(=O)=O.Cl  234 ± 2
FS[C@@H]1C[C@]1(S)Cl>>Cl.FSC1CC1=S  235 ± 2
B/C(O/C(C)=N\C)=C(/O)Cl>>BC(=C=O)O/C(C)=N\C.Cl  236 ± 3
C[C@@H]1C[C@@H](Cl)CC(=O)[C@]1(C)Br>>C[C@@H]1C=CCC(=O)[C@]1(C)Br.Cl  246 ± 3
O=C1OCCC1(Cl)Cl>>Cl.O=C1OCC=C1Cl  249 ± 2
C=COCC(Cl)C=O>>C=CO/C=C/C=O.Cl  261 ± 2
CC[C@@H]1OC(=S)[C@@]1(C)Cl>>C=C1C(=S)OC1CC.Cl  264 ± 3
CS/C=C(\C)Cl>>C=C=CSC.Cl  297 ± 2